Computed reactions, easiest found (electronic energies, gas phase; reactants and products apart; closed-shell steps only)

Start: CCCC(=O)CN=S
* CC/C=C(\[O-])C[NH+]=S, barrier 38 ± 2 kcal/mol; ΔE 16 ± 2 kcal/mol  ([1,4] hydrogen shift)
* C=NS.CCC=C=O, barrier 41 ± 2 kcal/mol; ΔE 14 ± 2 kcal/mol
* CCCC1C=NSO1, barrier 45 ± 2 kcal/mol; ΔE -12 ± 2 kcal/mol
* CCCC(=O)/C=N/S, barrier 49 ± 2 kcal/mol; ΔE -19 ± 2 kcal/mol  ([1,3] hydrogen shift)
* CCC/C(O)=C\N=S, barrier 55 ± 2 kcal/mol; ΔE -3 ± 2 kcal/mol  ([1,3] hydrogen shift)

* * *

Start: C=C1CC(C(=C)O)=C=N1
* [C-]#[N+]C12CCC(O)=C1C2, barrier 53 ± 2 kcal/mol; ΔE -11 ± 2 kcal/mol
* C=C1CC(C(C)=O)=C=N1, barrier 60 ± 2 kcal/mol; ΔE -9 ± 2 kcal/mol  ([1,3] hydrogen shift)

* * *

Start: C#CC1(C(=O)F)CC([O-])=C=[S+]1
* C#CC1(C(=O)F)CC(=O)C1=S, barrier 14 ± 2 kcal/mol; ΔE -24 ± 1 kcal/mol  ([1,2] shift of a group)
* C#CC1=C(F)OC(=O)C1.[C-]#[S+], barrier 33 ± 1 kcal/mol; ΔE 5 ± 1 kcal/mol
* O=C1C=C=C(C(=O)F)C1.[C-]#[S+], barrier 50 ± 1 kcal/mol; ΔE 33 ± 1 kcal/mol
* C#CC(/C=C(/[O-])C#[S+])C(=O)F, barrier 63 ± 2 kcal/mol; ΔE 13 ± 1 kcal/mol

* * *

Start: C=C1ON(NC)[C@H](C)C[C@@H]1C
* C/N=N/[C@H](C)C[C@H](C)C(C)=O, barrier 66 ± 1 kcal/mol; ΔE -36 ± 1 kcal/mol

* * *

Start: OCC1COPC1
* C=C1COPC1.O, barrier 74 ± 1 kcal/mol; ΔE 11 ± 1 kcal/mol  (loss of water)
* OCC(C=P)CO, barrier 74 ± 1 kcal/mol; ΔE 28 ± 1 kcal/mol
* C=C(CO)CPO, barrier 76 ± 1 kcal/mol; ΔE 7 ± 1 kcal/mol
* O=CC(CO)CP, barrier 88 ± 1 kcal/mol; ΔE 16 ± 1 kcal/mol
* C=POCCCO, barrier 89 ± 2 kcal/mol; ΔE 14 ± 1 kcal/mol
* C1COPC1.C=O, barrier 94 ± 1 kcal/mol; ΔE 19 ± 1 kcal/mol  (loss of formaldehyde)
* OC1CCOPC1, barrier 103 ± 1 kcal/mol; ΔE -6 ± 1 kcal/mol

* * *

Start: N=NC1BN=C/C1=C\[SiH3]
* N#N.[SiH3]CC1=CBN=C1, barrier 16 ± 1 kcal/mol; ΔE -48 ± 1 kcal/mol  (loss of nitrogen)
* N#N.[SiH3]/C=C1\C=NBC1, barrier 35 ± 2 kcal/mol; ΔE -56 ± 1 kcal/mol  (loss of nitrogen)
* N=N[C@H]1BN=C[C@]12C[SiH2]2, barrier 62 ± 1 kcal/mol; ΔE 7 ± 1 kcal/mol

* * *

Start: C/C=C/C(=C(C)C)C(C)S
* C=C(C)/C(=C\CC)C(C)S, barrier 41 ± 1 kcal/mol; ΔE 1 ± 1 kcal/mol  ([1,5] hydrogen shift)
* C/C=C/[C@]1(C(C)C)S[C@@H]1C, barrier 56 ± 1 kcal/mol; ΔE -5 ± 1 kcal/mol
* C/C=C/C=C(C)C.CC=S, barrier 73 ± 1 kcal/mol; ΔE 19 ± 1 kcal/mol

* * *

Start: C[C@H]1[C@H](F)[C@]1(C)O
* C=CC(C)(O)CF, barrier 66 ± 1 kcal/mol; ΔE -10 ± 1 kcal/mol
* CC1=CC1(C)O.F, barrier 72 ± 1 kcal/mol; ΔE 26 ± 1 kcal/mol  (loss of hydrogen fluoride)
* CC1=C(C)C1F.O, barrier 73 ± 1 kcal/mol; ΔE 22 ± 1 kcal/mol  (loss of water)
* C=C1[C@@H](C)[C@@H]1F.O, barrier 79 ± 1 kcal/mol; ΔE 25 ± 1 kcal/mol  (loss of water)

* * *

Start: C[C@H]1C=C[Si](C)(C)[C@H]1Br
* CC1(Br)C=C[Si](C)(C)C1, barrier 52 ± 1 kcal/mol; ΔE -4 ± 1 kcal/mol
* C[C@H]1C=C[Si@@](C)(Br)[C@@H]1C, barrier 55 ± 1 kcal/mol; ΔE -28 ± 1 kcal/mol
* C.CC1=CC=[Si](C)C1Br, barrier 77 ± 1 kcal/mol; ΔE 48 ± 1 kcal/mol  (loss of methane)
* C[Si]1(C)C[C@@H]2C[C@@H]2[C@@H]1Br, barrier 80 ± 1 kcal/mol; ΔE 7 ± 1 kcal/mol
* C#C[Si](C)(C)C(Br)CC, barrier 107 ± 2 kcal/mol; ΔE 21 ± 1 kcal/mol

* * *

Start: FC1NNSS1.FCCN=S
* FC1N=NSS1.FCCNS, barrier 16 ± 2 kcal/mol; ΔE -23 ± 1 kcal/mol
* FCC/N=[S+]\SC(F)NN[S-], barrier 26 ± 2 kcal/mol; ΔE 5 ± 2 kcal/mol
* FCCNSN1NC(F)SS1, barrier 29 ± 1 kcal/mol; ΔE -28 ± 1 kcal/mol  (addition)

* * *

Start: C/C=C(\NC)C1C(C)=C1N
* CC/C(=C/C(C)=C=N)NC, barrier 39 ± 1 kcal/mol; ΔE -25 ± 1 kcal/mol
* C/C=C(/CC(C)=C=N)NC, barrier 77 ± 1 kcal/mol; ΔE -21 ± 1 kcal/mol

* * *

Start: CC(=N)C1=CCOCCC1=O
* C=CC(C(C)=N)C(=O)CC=O, barrier 56 ± 1 kcal/mol; ΔE 1 ± 1 kcal/mol
* CC(=N)C1=CCOCC=C1O, barrier 65 ± 1 kcal/mol; ΔE 6 ± 1 kcal/mol  ([1,3] hydrogen shift)
* CC#N.O=C1C=CCOCC1, barrier 94 ± 1 kcal/mol; ΔE 5 ± 1 kcal/mol
* C.N#CC1=CCOCCC1=O, barrier 105 ± 2 kcal/mol; ΔE 6 ± 1 kcal/mol  (loss of methane)